Calculated relative energies of isomers, kJ/mol (gas phase, no zero-point energy; best shapes found; ±2 kJ/mol)

CCC1CC=CC1=S  0
C=C/C=C1\SC1CC  106
C=C[C@@H]1C(=S)[C@H]1CC  170

CS[SiH]1C(=O)C1=C=O  0
O=C1CS[SiH]2C(O)=C12  50
CS[SiH]1C2=C1C(=O)O2  179

CC(=N)C(=N)N  0
C=C(N)C(=N)N  19
CC(=[NH2+])C(=N)[NH-]  124

C[C@@H]1N[Si@H]2CCCC=C=C12  0
CC1C#CCCC/C=[SiH]/N1  70
CC=C=C=CCCC[SiH]=N  132

CC1(N)CCSC1=O  0
CCSC(=O)C(C)=N  62
CC(=N)CCSC=O  84
C=CC(C)(N)C(=O)S  99
CC(N)(C=O)CC=S  133
CC1(CCS)NC1=O  178

CS(=O)C=[N+]=[N-]  0
C/N=N\C=S=O  3
C[S+](O)[C-]=[N+]=[N-]  95
[CH2-][S+](O)C=[N+]=[N-]  124
CS12([O-])=C[N+]1=N2  175

C=C1OC(=O)C(C)=C1Cl  0
C=C1OC(=O)C(Cl)=C1C  6
C/C(C(=O)Cl)=C1\CC1=O  205
CC1(Cl)C(=O)OC2=C1C2  313

O=C1CCC(C=S)=C(O)C1  0
O=C1CC/C(=C/S)C(=O)C1  9
O=C1CC(O)=CC/C1=C/S  46

O=C1CNCSC1=O  0
O=C1SC12CNCO2  72
C=NCSC(=O)C=O  76
O=C=C1OCNCS1  113
C=NCOC(=S)C=O  117
C=NCOC(S)=C=O  186
[O-]/C=C1/OC=[NH+]CS1  189
OC12[C]OCN1CS2  271

CO/C=C\CC(=O)S  0
COC1CC(S)=CO1  12
COC[C@@H]1S[C@H]1C=O  37
CO/C=C\C(S)C=O  50
CO/C=C\[C@@H]1S[C@@H]1O  71
CO[C@@H]1[C@@H](S)[C@@H]1C=O  81